Calculated reaction energies (gas phase, electronic energies; relative to separate molecules; machine-learned potential, ±0.6 kcal/mol)

# Br.C#CCC(=O)C=C

| product | reaction energy (kcal/mol) | kind |
|---|---|---|
| C=CC(=O)CC(=C)Br | -32 | addition |
| C#CCC(=O)C(C)Br | -21 | addition |
| C#CCC(=O)CCBr | -20 | addition |
| C=CC(=O)C/C=C/Br | -31 | addition |